Calculated reactions and barriers (gas phase, electronic energies; from a machine-learned potential, ±0.8 kcal/mol)

CO/[C:1](SC)=[C:2](\C)[CH:3](C)N=[O:4]>>CO[C@:1]1(SC)[C@H:2](C)[C:3](C)=N[O:4]1
broken C3–H5; formed C1–O4, C2–H5
reaction energy -34.5 kcal/mol; barrier 53.6 kcal/mol